Computed activation energies (gas phase, electronic energies; relative to separate molecules; closed-shell steps only; machine-learned potential)

reaction, barrier (eV)
C\C=C/N=C(C)/C(C)=C\O>>C/C=C\N/C(C)=C(/C)C=O  0.09 ± 0.03
CS/C(CF)=C(\C)O>>C=C(SC)C(C)=O.F  1.07 ± 0.02
CS/C(CF)=C(\C)O>>C.C=C(O)C(=S)CF  3.06 ± 0.09
CS/C(CF)=C(\C)O>>C.CSC(=C=O)CF  3.89 ± 0.02
CC(C)(F)C(N)(O)F>>CC(C)(F)C(N)=O.F  1.31 ± 0.02
CC(C)(F)C(N)(O)F>>CC(C)(F)C(=N)O.F  1.73 ± 0.02
CC(C)(F)C(N)(O)F>>CC(C)(F)C(=O)F.N  1.91 ± 0.03
CC(C)(F)C(N)(O)F>>C=C(C)C(N)(O)F.F  2.47 ± 0.03
CC(C)(F)C(N)(O)F>>CC(C)(F)C(=N)F.O  2.75 ± 0.03
CC(C)(F)C(N)(O)F>>CC1(C)NC1(O)F.F  2.99 ± 0.03
COCOC(=[NH2+])CCl>>C[OH+]CO/C(N)=C/Cl  1.92 ± 0.02
COCOC(=[NH2+])CCl>>C=O.COC(=[NH2+])CCl  3.02 ± 0.03
COCOC(=[NH2+])CCl>>C=O.C[NH2+]C(=O)CCl  3.27 ± 0.02
COCOC(=[NH2+])CCl>>C.[NH2+]=C(CCl)OC=O  3.83 ± 0.03
COCOC(=[NH2+])CCl>>C=[O+]C.CCl.N=C=O  5.05 ± 0.02
OCCC(=S)Br.SC1CN=C1Cl>>OCC[C@](S)(Br)S[C@@H]1CN=C1Cl  1.27 ± 0.04
OCCC(=S)Br.SC1CN=C1Cl>>OC/C=C(/Br)SN1C[C@H](S)[C@H]1Cl  1.40 ± 0.04
OCCC(=S)Br.SC1CN=C1Cl>>S=C(Br)CCO[C@]1(Cl)NC[C@H]1S  1.89 ± 0.04
COC/[O+]=C/C(N)=O>>COCOC=[NH2+].[C-]#[O+]  1.31 ± 0.02
COC/[O+]=C/C(N)=O>>C=[O+]COC.N=C=O  2.44 ± 0.03
CC1C=CN(C)OC1(C)C>>C=N/C=C\C(C)C(C)(C)O  2.69 ± 0.03
CC1C=CN(C)OC1(C)C>>C=C(C)C(C)/C=C\N(C)O  2.79 ± 0.09
CC1C=CN(C)OC1(C)C>>C[NH+]=C=CC(C)C(C)(C)[O-]  3.54 ± 0.03
CC1C=CN(C)OC1(C)C>>C=C1C(C)C(C)(C)ON1C  4.56 ± 0.09
C=C(N)[SiH3].O=C(S)C(O)F>>C[C@](N)([SiH3])OC(=S)[C@H](O)F  0.26 ± 0.03
C=C(N)[SiH3].O=C(S)C(O)F>>N[C@H]([SiH3])COC(=S)[C@H](O)F  1.39 ± 0.03
C=C(N)[SiH3].O=C(S)C(O)F>>C=C([SiH3])N[C@](O)(S)[C@H](O)F  1.58 ± 0.03
NC(N)=CCF.[SiH3]CC1CN1>>NC(N)[C@H](CF)N1C[C@@H]1C[SiH3]  3.79 ± 0.04
C[C@H]1N=C2[C@@H]1NC(=S)[C@]2(S)Cl>>C/C=N/C1=CNC(=S)C1(S)Cl  1.01 ± 0.03
C[C@H]1N=C2[C@@H]1NC(=S)[C@]2(S)Cl>>C[C@H]1N=C2[C@@H]1N=C(S)[C@]2(S)Cl  1.83 ± 0.03
C[C@H]1N=C2[C@@H]1NC(=S)[C@]2(S)Cl>>C/C=C/NC(=S)C(S)(Cl)C#N  2.35 ± 0.03
C[C@H]1N=C2[C@@H]1NC(=S)[C@]2(S)Cl>>C[C@H]1N2[C@H]3[C@@]12NC(=S)[C@]3(S)Cl  3.23 ± 0.03
C/C=C(/C)C(O)CBr>>Br.C/C=C(/C)CC=O  2.07 ± 0.02
C/C=C(/C)C(O)CBr>>Br.C=C(O)/C(C)=C\C  2.60 ± 0.03
C/C=C(/C)C(O)CBr>>CC[C@]1(C)O[C@H]1CBr  2.95 ± 0.02
C/C=C(/C)C(O)CBr>>C=C/C(C)=C/CBr.O  2.96 ± 0.03
C/C=C(/C)C(O)CBr>>C/C=C(C)\C=C\Br.O  3.06 ± 0.03
C/C=C(/C)C(O)CBr>>C=C/C(C)=C/O.CBr  3.14 ± 0.03
C=C1C[C@H](C)S[C@@H]1C>>C=CC(=C)CC(C)S  2.69 ± 0.09
C=C1C[C@H](C)S[C@@H]1C>>C[C@H]1C[C@H]2C[C@@]2(C)S1  2.98 ± 0.03
C=C1C[C@H](C)S[C@@H]1C>>C/C=C(/C)CC(C)=S  3.07 ± 0.09
C=C1C[C@H](C)S[C@@H]1C>>C=C(/C=C/C)C(C)S  3.34 ± 0.09
C=C1C[C@H](C)S[C@@H]1C>>C/C=C(\CC)CC=S  4.46 ± 0.03